Calculated reaction energies (electronic energies, gas phase; relative to separate molecules; ±0.8 kcal/mol)

Start: CBC.CC#Cc1ccc[nH]1
- CC#C[C@@H]1NC=C[C@H]1B(C)C: reaction energy -4 kcal/mol  (addition)
- CC#CC1(B(C)C)C=CCN1: reaction energy 1 kcal/mol  (addition)